Calculated reactions, lowest barriers found (electronic energies, gas phase; relative to separate molecules; products apart, ions in contact; closed-shell steps only; from a machine-learned potential)

Reactions of BrCC1=C[C@@H]2NS[C@H]12

| product | reaction energy (kcal/mol) | barrier (kcal/mol) | kind |
|---|---|---|---|
| BrCC1=CSNC=C1 | -29.1 ± 0.6 | 27.7 ± 0.6 | ring opening |
| S=NC1C=C(CBr)C1 | 8.3 ± 2.1 | 55.2 ± 0.6 |  |

Reactions of C#CC(O)O.C=C1NCC1F

| product | reaction energy (kcal/mol) | barrier (kcal/mol) | kind |
|---|---|---|---|
| C=C(CC1=NCC1F)C(O)O | -46.0 ± 0.8 | 28.6 ± 0.8 | addition |
| C#C[C@@H](O)OC[C@@H]1NC[C@H]1F | -13.4 ± 0.8 | 65.3 ± 0.8 | addition |

Reactions of O=S(=O)(O)Oc1cccc(CCO)c1

| product | reaction energy (kcal/mol) | barrier (kcal/mol) | kind |
|---|---|---|---|
| C=C1C=C(OS(=O)(=O)O)C=CC1.C=O | 53.1 ± 1.0 | 64.7 ± 1.0 | loss of formaldehyde |

Reactions of FCC(F)=C=S.O=C=C=CCS

| product | reaction energy (kcal/mol) | barrier (kcal/mol) | kind |
|---|---|---|---|
| FC/C(F)=C\[S-].O=C=C=CC=[SH+] | 6.4 ± 2.2 | 30.1 ± 2.2 | hydrogen transfer between molecules |

Reactions of C=CNN=C.ClCN=C1CC1

| product | reaction energy (kcal/mol) | barrier (kcal/mol) | kind |
|---|---|---|---|
| C=N/N=C\CC1(N=C)CC1.Cl | -20.1 ± 0.8 | 18.9 ± 0.8 |  |

Reactions of CO/C(C#N)=N\C1=C=NCC1

| product | reaction energy (kcal/mol) | barrier (kcal/mol) | kind |
|---|---|---|---|
| CC1=NCC/C1=N/C(=O)C#N | -83.6 ± 2.1 | 38.3 ± 2.1 | [1,5] shift of a group |